Loss of hydrogen sulfide, calculated reaction energy and barrier (gas phase, electronic energies; products apart; closed-shell steps only)

reaction energy, barrier in kcal/mol
C=CC(S)(C[SiH3])C(O)O → C=C/C(=C\[SiH3])C(O)O.S: 19.8 ± 0.7, 58.7 ± 0.7
CC1(S)PCNP1 → CC1=PCNP1.S: 16.6 ± 0.5, 62.3 ± 0.5
C/N=C(/C=C(\O)S)C1CO1 → C/N=C(/C=C=O)C1CO1.S: 23.5 ± 0.7, 64.1 ± 0.7
CC/C(N)=C(\S)NC → CCC(N)=C=NC.S: 31.9 ± 0.6, 60.5 ± 0.6
CC1(S)PCNP1 → C=C1PCNP1.S: 21.2 ± 0.5, 71.4 ± 2.1
CCC(C)(C(=N)S)C(=O)S → CCC(C)(C#N)C(=O)S.S: 5.8 ± 0.7, 55.8 ± 0.7